Loss of acetaldehyde, calculated reaction energy (gas phase, no zero-point energy; products apart; closed-shell steps only; ±0.5 kcal/mol)

reaction energy in kcal/mol
C=COC(C)(C#N)CCO → C=C(C#N)CCO.CC=O: 3.3
C=COC(=O)CC(=O)O → CC=O.O=C=CC(=O)O: 20.1
C=COC(=O)CCF → CC=O.O=C=CCF: 26.9
C=COC(=O)CC1CC1 → CC=O.O=C=CC1CC1: 27.1
C=COC(=O)CN → CC=O.NC=C=O: 32.1
C[C@H](O)C#C[C@H](C)Br → C#CC(C)Br.CC=O: 15.6